Calculated reactions, lowest barriers found (electronic energies, gas phase; reactants and products apart)

From C=C(O)[C@H](C)[C@H](C=O)CF

| product | barrier (kJ/mol) | reaction energy (kJ/mol) |
|---|---|---|
| C[C@H]1C(=O)C[C@H](O)[C@@H]1CF | 123 ± 3 | -90 ± 3 |
| C=C1O[C@H](O)[C@H](CF)[C@H]1C | 158 ± 3 | -41 ± 3 |
| CC1=C(O)C[C@H](O)[C@@H]1CF | 214 ± 3 | -44 ± 3 |
| C[C@H]1[C@@H](O)CC(=O)[C@@H]1CF | 235 ± 3 | -87 ± 3 |
| C/C=C(/C)O.O=C/C=C/F | 236 ± 3 | 81 ± 3 |
| C=CC(=C)O.O/C=C\CF | 251 ± 3 | 120 ± 3 |
| CC(=O)[C@H](C)[C@H](C=O)CF | 253 ± 3 | -51 ± 3 |
| C=C=O.CCC(C=O)CF | 391 ± 3 | 68 ± 3 |

From C[SiH2][C@](O)([SiH2]O)N1O[C@@]1(C)O

| product | barrier (kJ/mol) | reaction energy (kJ/mol) |
|---|---|---|
| C[SiH2]/C(O)=N/C(C)(O)O[SiH2]O | 26 ± 3 | -347 ± 3 |
| CC(=O)O.C[SiH2]/N=C(/O)[SiH2]O | 69 ± 3 | -286 ± 3 |

From C=C/C(C)=N\CC(N)(O)O

| product | barrier (kJ/mol) | reaction energy (kJ/mol) |
|---|---|---|
| C=C/C(C)=N\CC(N)=O.O | 164 ± 3 | -17 ± 3 |
| C=C/C(C)=N\CC(=N)O.O | 218 ± 3 | 42 ± 3 |
| C=C[C-](C)[NH+]=C.N=C(O)O | 230 ± 3 | 156 ± 3 |

From C=NCSN.CC(O)(P)CO

| product | barrier (kJ/mol) | reaction energy (kJ/mol) |
|---|---|---|
| CC(O)(P)COCNCSN | 183 ± 3 | -61 ± 3 |
| CN(CSN)PC(C)(O)CO | 206 ± 9 | -109 ± 3 |

From CC#C/C=[O+]\[B-](F)(F)F

| product | barrier (kJ/mol) | reaction energy (kJ/mol) |
|---|---|---|
| CC(F)=C=COB(F)F | 177 ± 3 | 51 ± 3 |

From CC(=O)C(C)N(C)[SiH3]

| product | barrier (kJ/mol) | reaction energy (kJ/mol) |
|---|---|---|
| C[C@H]1O[SiH2]N(C)[C@H]1C | 189 ± 2 | -145 ± 2 |
| C[C@H]1O[SiH2]N(C)[C@@H]1C | 201 ± 2 | -150 ± 2 |
| CN[C@H]1C[C@@]1(C)O[SiH3] | 276 ± 2 | 39 ± 2 |
| C=C(O)C(C)N(C)[SiH3] | 291 ± 2 | 38 ± 2 |
| C/C(O)=C(/C)N(C)[SiH3] | 300 ± 2 | 39 ± 2 |
| C/C(O)=C(\C)N(C)[SiH3] | 314 ± 2 | 23 ± 2 |

From C=C[C@H](Cl)[C@H](C=O)N(C)F

| product | barrier (kJ/mol) | reaction energy (kJ/mol) |
|---|---|---|
| C=C[C@H](Cl)[C@H](C=O)N=C.F | 202 ± 3 | -146 ± 3 |
| C=CC(Cl)/C(C=O)=N/C.F | 207 ± 3 | -142 ± 3 |
| CN(F)[C@H]1C(=O)CC[C@@H]1Cl | 254 ± 3 | -118 ± 3 |
| CN(F)[C@@H]1C(Cl)=CC[C@@H]1O | 264 ± 3 | -65 ± 3 |
| C=CC(Cl)/C(=C\O)N(C)F | 279 ± 3 | 17 ± 3 |
| C/C=C/Cl.CN(F)C=C=O | 305 ± 3 | 87 ± 3 |

From C=CC(C)C1=CS1

| product | barrier (kJ/mol) | reaction energy (kJ/mol) |
|---|---|---|
| C[C@H]1C(=S)[C@@H]2C[C@H]12 | 108 ± 2 | -101 ± 2 |
| C=CC(C)C=C=S | 144 ± 9 | -111 ± 2 |
| C=CC(C)=C=CS | 161 ± 2 | -82 ± 2 |
| CC1C=C[S+]2C[C-]12 | 211 ± 9 | 43 ± 2 |